Loss of ethylene, calculated (gas phase, electronic energies; products apart; closed-shell steps only; from a machine-learned potential)

(barrier, reaction energy; kcal/mol)
- CCS/N=N/C(C)CC → C=C.CCC(C)NN=S: 52.3 ± 0.6, +28.4 ± 0.7
- CCCN=C=CC=O → C=C.C=N/C=C/C=O: 55.3 ± 0.6, +25.1 ± 0.6
- CCS/N=N/C(C)CC → C/C=N/NSCC.C=C: 58.3 ± 0.7, +29.6 ± 0.6
- C=C1C(CC)C=CC1(F)F → C=C.C=C1C=CCC1(F)F: 59.1 ± 0.7, +23.2 ± 0.7
- C=CCN(CC)C(C)=C(C)C → C=C.C=CC/N=C(/C)C(C)C: 61.5 ± 0.8, +16.5 ± 0.8
- CCP(CC)/C(S)=C(\O)S → C=C.CC/P=C(\S)C(O)S: 63.4 ± 0.7, +37.8 ± 0.7
- CCC(=O)C(C)(F)CC → C=C.CC/C(O)=C(/C)F: 65.9 ± 0.6, +43.9 ± 0.6
- C=C(N)SCCOCC → C=C.C=C(N)SCCO: 73.6 ± 0.6, +20.0 ± 0.6
- CC/C=C(/CC)C(O)CC → C=C.CC/C=C/C(O)CC: 81.6 ± 2.0, +24.6 ± 0.4
- CC[SiH2]C#N → C=C.N=C=[SiH2]: 84.8 ± 0.3, +80.6 ± 0.4